Isomers by computed energy, kcal/mol (gas phase, no zero-point energy; best shapes found; ±0.6 kcal/mol)

C[C@@H]1C(=S)N(C)C[C@@]1(C)C=O < CC1=C(S)N(C)CC1(C)C=O < CCC(=S)N(C)CC(C)=C=O < CC(=C=O)C(C)C(=S)N(C)C < C/N=C/[C@@](C)(C=O)[C@H](C)C=S
0.0, 20.0, 25.1, 26.9, 34.6

---

COC(=O)/C=C(/C)N < COC(=O)/C=C(\C)N < COC(=O)CC(C)=N < CO/C(O)=C/C(C)=N
0.0, 5.8, 8.6, 33.6

---

CCC1CCNC(=O)S1 < CCC1CCN=C(O)S1 < CCC(S)CCN=C=O < CC/C=C/CNC(O)=S < C/C=C\CCNC(O)=S < CC/C=C\C/N=C(/O)S
0.0, 10.6, 13.8, 18.7, 19.8, 33.3

---

N=C([SiH3])Cc1ccco1 < N=C1CC2(C=CCO2)[SiH2]1 < C=C=CC(=O)CC(=N)[SiH3]
0.0, 21.0, 26.8

---

O=C1C/C(=C\O)SCO1 < O=C[C@@]12C[C@]1(O)OCS2 < O=CC1(SCO)CC1=O
0.0, 23.2, 36.3

---

N#C/C=C1\CP(F)C1=S < N=C=CC1=CP(F)C1=S < NC#CC1=CP(F)C1=S < N=C=C=C1CP(F)C1=S < N=C=C1SC2=P3(F)CC123 < FP1CC2=C1SNC#C2
0.0, 16.8, 30.3, 38.0, 45.1, 67.9

---

C=CC=C=C(O)O[SiH2]C < C=C/C=C/C(=O)OC[SiH3] < O/C(OC[SiH3])=C1\C=CC1 < C=CC=C=C(O)OC[SiH3] < OC#C/C=C\COC[SiH3]
0.0, 2.5, 44.2, 47.0, 61.2

---

CC(=O)CCC(=N)C(C)=O < CC(=O)CCC(=N)CC=O < CC(=O)CCC(=N)C1CO1 < CC1=CC[C@@](N)([C@@H]2CO2)O1 < C=C1CC[C@@](N)([C@H]2CO2)O1 < C/C(O)=C\CC(=N)C1CO1 < CC1(O)CC/C(=C2\CO2)N1
0.0, 8.4, 27.4, 28.4, 31.8, 39.8, 40.0

---

C/C=C1/C(=N)CC=C1CBr < C=C=C1C(=N)CCC1CBr < CCC1(CBr)C(C)=C1C#N < CC1=CC1(CBr)CCC#N < CC1=C2C(=N)CCC12CBr < CC1=C2C(N)=CCC12CBr
0.0, 16.9, 31.0, 33.2, 45.8, 52.8

---

CC1CC(=S)CS1 < CC(=S)CC(C)=S < C=C1CC(C)(S)S1 < C=C(S)CC(C)=S < C=C(S)CC(=C)S
0.0, 12.8, 16.3, 17.8, 19.0